Calculated relative energies of isomers, kcal/mol (gas phase, electronic energies; best shapes found; machine-learned potential, ±0.6 kcal/mol)

isomer,energy
BNC(=C)C=C,0
BCC(=N)C=C,31
BC(=C)NC=C,34
BCC1NC1=C,59
[BH3-]CC1=[NH+]C1=C,89

---

isomer,energy
CC[C@@H]1C[C@]12C=CC=[O+]2,0
C[C@H]1CC[C@]12C=CC=[O+]2,0
CC[C@@H]1CC2=C[C@H]1C=[O+]2,77

---

isomer,energy
CCC1C[CH+]CCC1,0
CCCC[C+]1CCC1,17
CCC[CH+]C1CCC1,19
CC[CH+]CC1CCC1,22

---

isomer,energy
NC[C@@H]1CS[C@@H](S)C1,0
NC[C@@H]1CS[C@H](S)C1,0
SCC1CCSNC1,10
CC(CN)CSC=S,12
NCC(CS)CC=S,18
NCC(/C=C\S)CS,19
[S-][C@@H]1C[C@H](CS)C[NH2+]1,23

---

isomer,energy
CC(=O)C(CBr)C(=O)O,0
CC(=O)C(CBr)=C(O)O,3
C=C1OC(O)(O)C1CBr,33

---

isomer,energy
O=C(O)C(CO)CCCl,0
OCC(CCCl)=C(O)O,19
OC1(O)OCC1CCCl,21